Computed reactions, easiest found (electronic energies, gas phase; products apart; closed-shell steps only; from a machine-learned potential, ±0.02 eV)

CC(=C=CS)C(C)F

| product | barrier (eV) | reaction energy (eV) |
|---|---|---|
| C/C(=C/C=S)C(C)F | 2.00 | -0.72 |
| C[C@H](F)[C@H](C)C1=CS1 | 2.40 | 0.64 |
| C=CC(C)=C=CS.F | 2.54 | 0.53 |
| C/C=C(\C)C#CS.F | 2.67 | 0.55 |

C[C@H]1C[C@](C)(Cl)[C@@H]1Cl

| product | barrier (eV) | reaction energy (eV) |
|---|---|---|
| CC1=C[C@H](C)[C@H]1Cl.Cl | 2.59 | 0.93 |
| C=C1C[C@H](C)[C@H]1Cl.Cl | 2.78 | 0.96 |
| CC1=CC(C)(Cl)C1.Cl | 2.85 | 0.88 |
| C[C@H]1C[C@]1(C)C(Cl)Cl | 2.97 | 0.34 |
| C[C@H]1[C@H](Cl)C[C@]1(C)Cl | 3.86 | -0.06 |

CC(Cl)CC#CCS

| product | barrier (eV) | reaction energy (eV) |
|---|---|---|
| C/C=C/C#CCS.Cl | 2.51 | 0.76 |
| C=CCC#CCS.Cl | 2.53 | 0.99 |
| C=C=CCS.C=CCl | 2.78 | 1.27 |
| SCC#CCCCCl | 3.48 | 0.12 |